Calculated reaction energies (electronic energies, gas phase; reactants and products apart; closed-shell steps only; ±3 kJ/mol)

# CC=C=C(O)OS

| product | reaction energy (kJ/mol) |
|---|---|
| C/C=C\C(O)=[O+]/[S-] | -55 |
| C/C=C(\S)C(=O)O | -287 |

# C[C@@]12CN[C@@H]1O2

| product | reaction energy (kJ/mol) |
|---|---|
| [CH]NCC(C)=O | 21 |
| C=[NH+]/C=C(\C)[O-] | -46 |
| CC1=[O+][CH-]NC1 | 79 |
| CC1(C=O)CN1 | -87 |
| CC1CN[C]O1 | -61 |
| CC1(O)C=NC1 | -58 |
| C=C1CNC1O | -50 |
| CC1=CNC1O | -47 |

# CCN(C)C(=C=C=N)CO

| product | reaction energy (kJ/mol) |
|---|---|
| CCN(C)C1=CC(=N)OC1 | -177 |
| C=O.CCN(C)C#CC=N | 105 |
| CCN(C)/C(C#CN)=C\O | 37 |
| CC/N=C(\CO)C(C)=C=N | -67 |
| CCN(C)/C(=C\C#N)CO | -141 |
| C=O.CCN(C)C=C=C=N | 86 |

# CC(=S)OCCl.COCC(=O)F

| product | reaction energy (kJ/mol) |
|---|---|
| C=C(OCCl)SC(O)(F)COC | 54 |
| CO/C=C(/F)OC(C)(S)OCCl | 103 |
| C=C(OCCl)SOC(F)COC | 138 |
| CO[C@@H](C(=O)F)[C@@](C)(S)OCCl | -21 |
| COCC(O)(F)CC(=S)OCCl | -23 |

# ClC1=CSCS1

| product | reaction energy (kJ/mol) |
|---|---|
| S=CC1(Cl)CS1 | 64 |
| ClC1[C]SCS1 | 162 |
| ClC1C=[S+][CH-]S1 | 100 |
| ClSC1=CSC1 | 80 |
| ClC=C1SCS1 | 43 |

# CCC(C)OC(Cl)=C=O

| product | reaction energy (kJ/mol) |
|---|---|
| C/C=C/C.O=CC(=O)Cl | -34 |
| C=CCC.O=CC(=O)Cl | -23 |
| C=CCC.O=C=C(O)Cl | 90 |
| C[C@@H]1CC[C@](Cl)([C]O)O1 | 60 |
| C=CC.CC(=O)C(=O)Cl | -61 |

# C=C=C(N)C(O)(O)C#CC

| product | reaction energy (kJ/mol) |
|---|---|
| C=C[C@@]1(N)O[C@]1(O)C#CC | -26 |
| CC#CC(=O)O.CC#CN | 5 |
| C=C=C(N)C(=O)C#CC.O | 5 |
| C=CC(=N)C(O)(O)C#CC | -74 |
| C=C=C1NC(C)=CC1(O)O | -121 |

# C=NCCPCC

| product | reaction energy (kJ/mol) |
|---|---|
| CC[PH]1=CCNC1 | 93 |
| CCP1CCNC1 | -76 |
| C.C=NCCP=C | 87 |
| C1CNCCPC1 | -46 |